Lowest calculated barriers found (gas phase, no zero-point energy; reactants and products apart; from a machine-learned potential)

C#C/C(O)=[S+]\[BH2-][N+]1=NCN=C1[O-]
* C=C=C(O)SB/N=N/CN=C=O, barrier 97 ± 4 kJ/mol, reaction energy -94 ± 4 kJ/mol
C#N.COc1ccccn1
* COC1=N[C@@H]2C=C[C@H]1N=C2, barrier 166 ± 3 kJ/mol, reaction energy 59 ± 3 kJ/mol  ([4+2] cycloaddition)
* CO[C@@]12C=C[C@@H](C=N1)N=C2, barrier 187 ± 3 kJ/mol, reaction energy 98 ± 3 kJ/mol  ([4+2] cycloaddition)
* COC1=NCC=CC1C#N, barrier 211 ± 3 kJ/mol, reaction energy 12 ± 3 kJ/mol  (addition)
* COC1(C#N)C=CCC=N1, barrier 218 ± 3 kJ/mol, reaction energy 67 ± 3 kJ/mol  (addition)
* CO[C@@H]1C=C[C@@H](C#N)C=N1, barrier 234 ± 3 kJ/mol, reaction energy 68 ± 3 kJ/mol  (addition)
* COC1=CC2C=CN1C=N2, barrier 250 ± 3 kJ/mol, reaction energy 183 ± 3 kJ/mol  ([4+2] cycloaddition)
* COC1=CC(C#N)C=CN1, barrier 281 ± 3 kJ/mol, reaction energy 30 ± 3 kJ/mol  (addition)
* C/N=C\n1ccccc1=O, barrier 355 ± 3 kJ/mol, reaction energy -41 ± 3 kJ/mol
COC(C)C1=C(C)CCCO1
* C/C=C1\OCCCC1C.C=O, barrier 208 ± 2 kJ/mol, reaction energy 54 ± 2 kJ/mol  (loss of formaldehyde)
* C/C=C1/OCCCC1C.C=O, barrier 237 ± 2 kJ/mol, reaction energy 63 ± 2 kJ/mol  (loss of formaldehyde)
* CC/C=C(/C)C(=O)C(C)OC, barrier 334 ± 9 kJ/mol, reaction energy 11 ± 2 kJ/mol